Partners for COc1ccc(C2CO2)cc1: lowest calculated barriers found (gas phase, no zero-point energy; relative to separate molecules; from a machine-learned potential, ±0.9 kcal/mol)

barrier and reaction energy in kcal/mol
hydrogen chloride → CO[C@]1(Cl)C=CC([C@H]2CO2)=CC1   35.8   15.0
ozone → CO[C@]12C=CC([C@H]3CO3)=C[C@H]1OOO2   9.6   -27.1
hydroxyborane → COC1=CCC([C@H]2CO2)=C[C@@H]1BO   43.6   -3.4
hydrogen bromide → CO[C@]1(Br)C=CC([C@@H]2CO2)=CC1   28.2   11.6
hydrogen fluoride → COc1ccc(C(F)CO)cc1   29.6   -24.8